Calculated relative energies of isomers, kJ/mol (gas phase, electronic energies; best shapes found; ±2 kJ/mol)

| isomer | energy |
|---|---|
| O=C1CC=[N+]([O-])O1 | 0 |
| O=C=C/C=[N+](/[O-])O | 99 |
| O=C1CC1[N+](=O)[O-] | 156 |
| O=NOC1CC1=O | 171 |
| O=[N+]([O-])/C=C1\CO1 | 188 |

| isomer | energy |
|---|---|
| C=N[C@H]1CC[C@@H](O)ON1 | 0 |
| CN1OC1(N)CCC=O | 21 |
| CNC1(CCC=O)NO1 | 39 |
| CN1O[C@@H]2CC[C@H]1NO2 | 131 |